Isomers, calculated energies in kJ/mol (electronic energies, gas phase; best shapes found)

CC=C=C(C)C(=O)NC=S < CC=C=C(C)C(=O)/N=C/S < CC=C=C(C)/C(O)=N\C=S
0, 64 ± 3, 82 ± 3

---

CC[Si@H](C)C[C@H](C#N)NC < CC[SiH](C)C/C(C=N)=N\C < CC[SiH](C)C(=N)/C(C)=N\C < CC[SiH](C)CC(=C=N)NC
0, 29 ± 3, 60 ± 3, 114 ± 3

---

C/C=C/C(=O)SCC < C/C=C\C(=O)SCC < CC=C=C(O)SCC
0, 8 ± 2, 154 ± 2

---

CCC1CC(=O)O1 < CCC(O)C=C=O < CCC1C=C(O)O1
0, 76 ± 1, 137 ± 1

---

CC1C(=N)C(C)(C)NC=C1O < CC/C(O)=C\NC(C)(C)C#N < C=C(C)C(=N)[C@H](C)[C@@H](O)C=N
0, 12 ± 3, 43 ± 3

---

CC(=O)[S+]=C=NCBr < CC1=[S+]/C(=N/CBr)O1 < C=C(O)[S+]=C=NCBr
0, 79 ± 2, 80 ± 2